Calculated reactions, lowest barriers found (gas phase, no zero-point energy; products apart; ±0.5 kcal/mol)

Reactant: CC(C#N)B(O)O
Product: CC=C=NB(O)O
Barrier: 51.4 kcal/mol
Reaction energy: 12.3 kcal/mol

Reactant: CC(C#N)B(O)O
Product: CCC#N.O=BO
Barrier: 74.3 kcal/mol
Reaction energy: 26.9 kcal/mol

Reactant: CC(C#N)B(O)O
Product: CC(=C=N)B(O)O
Barrier: 87.9 kcal/mol
Reaction energy: 21.4 kcal/mol

Reactant: CC(C#N)B(O)O
Product: N=C1CC1B(O)O
Barrier: 117.4 kcal/mol
Reaction energy: 38.5 kcal/mol